Easiest reactions found, calculated (electronic energies, gas phase; reactants and products apart; closed-shell steps only)

From C[C@@]12CCC[C@@H]1CC2

| product | barrier (kcal/mol) | reaction energy (kcal/mol) |
|---|---|---|
| C=CCCCC(=C)C | 64 ± 2 | +15 ± 1 |
| CCC1CCC=C1C | 96 ± 1 | -5 ± 1 |
| C=C1CCCC1CC | 100 ± 1 | -2 ± 1 |
| CC1=CCCCCC1 | 101 ± 1 | -4 ± 1 |

* * *

From C=CC/C(OCC)=C(\Br)OC

| product | barrier (kcal/mol) | reaction energy (kcal/mol) |
|---|---|---|
| C=C.C=CCC(=O)C(Br)OC | 45 ± 1 | +4 ± 1 |
| C=CCC(Br)(OCC)C(C)=O | 67 ± 1 | -29 ± 1 |
| C=C.C=CC/C(O)=C(\Br)OC | 67 ± 1 | +14 ± 1 |
| C=C/C=C(\OCC)C(Br)OC | 70 ± 1 | -6 ± 1 |
| C=CC/C(=C/OCBr)OCC | 76 ± 2 | -4 ± 1 |

* * *

From CSc1coso[nH]1.OC=C=C=CF

| product | barrier (kcal/mol) | reaction energy (kcal/mol) |
|---|---|---|
| CSC1(C(=C=CF)C=O)COSON1 | 26 ± 1 | -41 ± 1 |
| CS[C@@]12NOSO[C@@H]1[C@H](O)C#C[C@@H]2F | 30 ± 1 | -15 ± 1 |
| CSC1=NOSOC1C(=C=CO)CF | 31 ± 1 | -46 ± 1 |
| CSc1coson1C(O)C=C=CF | 42 ± 1 | -30 ± 1 |

* * *

From COc1ccc(C2CCC2=O)cc1

| product | barrier (kcal/mol) | reaction energy (kcal/mol) |
|---|---|---|
| C=C=O.C=Cc1ccc(OC)cc1 | 53 ± 1 | +23 ± 1 |
| COc1ccc(C2(C=O)CC2)cc1 | 63 ± 1 | +5 ± 1 |
| COc1ccc([C@@H]2C[C@@H]2C=O)cc1 | 77 ± 1 | +6 ± 1 |

* * *

From C=CCOC(O)SC

| product | barrier (kcal/mol) | reaction energy (kcal/mol) |
|---|---|---|
| C=CCOC=O.CS | 41 ± 1 | -1 ± 1 |
| C=CC.CSC(=O)O | 44 ± 1 | -18 ± 1 |
| C=CCO.CSC=O | 46 ± 1 | +4 ± 1 |
| CS[C@@H]1OC[C@H](C)O1 | 57 ± 1 | -13 ± 1 |
| CSC1OCCCO1 | 71 ± 1 | -10 ± 1 |

* * *

From CCC([SiH3])C1=CCC1

| product | barrier (kcal/mol) | reaction energy (kcal/mol) |
|---|---|---|
| C=CC(=C)C([SiH3])CC | 37 ± 1 | -8 ± 1 |
| C=C.[SiH3]C=C1CCC1 | 58 ± 1 | +24 ± 1 |
| CCC=C=CCC[SiH3] | 78 ± 1 | +5 ± 1 |
| C#CC([SiH3])CC.C=C | 79 ± 2 | +32 ± 1 |
| CCC=C=C([SiH3])CC | 95 ± 1 | +1 ± 1 |